Loss of ethylene: 12 computed examples (electronic energies, gas phase; products apart, ions in contact; closed-shell steps only; from a machine-learned potential)

reaction energy in kJ/mol
C=CC#CC(=S)OCC>>C=C.C=CC#CC(O)=S  79 ± 3
CCOC(=O)C(N)(C=S)OC>>C=C.COC(N)(C=S)C(=O)O  81 ± 3
C=C(CC(C)O)OCC>>C=C.CC(=O)CC(C)O  23 ± 2
CCC(C=N)/C(C)=N/SN>>C=C.CC(/C=C/N)=N\SN  100 ± 3
CCO[C@H](Br)[C@H](C)CF>>C=C.C[C@H](CF)[C@H](O)Br  85 ± 3
C=CCCC(=O)OC(C)C[SiH3]>>C=C.C=CC(=O)OC(C)C[SiH3]  109 ± 3
C#CC1(C)C=CN(CC)C1>>C#CC1(C)C=CNC1.C=C  98 ± 3
CC/C(=C\NC)N(C)CC>>C=C.CC/C(CNC)=N/C  80 ± 3
CCC1(COC)CCC=N1>>C=C.COCC1=NCCC1  115 ± 3
CCC1OC(=S)N=C1C>>C=C.Cc1coc(=S)[nH]1  98 ± 3
C/C=C(/CCC)[SiH2]C>>C=C.C=C(CC)[SiH2]C  114 ± 2
CC/[O+]=C(/C)O>>C=C.CC(O)=[OH+]  76 ± 1